Computed reactions, easiest found (electronic energies, gas phase; products apart; closed-shell steps only)

CC[C@]1(C)OC[C@@]1(C)N

| product | reaction energy (kcal/mol) | barrier (kcal/mol) | kind |
|---|---|---|---|
| C=O.CC/C(C)=C(\C)N | +12.1 ± 0.7 | 58.3 ± 0.7 | retro-[2+2] cycloaddition |
| CCC(C)OCC(C)=N | -4.6 ± 0.6 | 62.7 ± 2.1 |  |
| C=C(C)N.CCC(C)=O | -3.0 ± 0.7 | 68.6 ± 0.7 | retro-[2+2] cycloaddition |
| CCC(C)(OC)C(C)=N | -3.1 ± 0.6 | 89.5 ± 0.6 |  |

* * *

CO/C(=C\C1(OC)C=C1)CCl

| product | reaction energy (kcal/mol) | barrier (kcal/mol) | kind |
|---|---|---|---|
| C=O.CO/C(=C\C1=CC1)CCl | +9.3 ± 0.8 | 44.4 ± 0.8 | loss of formaldehyde |
| C=O.COC(C=C1C=C1)CCl | +17.2 ± 0.8 | 52.2 ± 0.8 | loss of formaldehyde |
| CO.COC1(C=C=CCl)C=C1 | +31.4 ± 0.8 | 77.4 ± 0.8 | loss of methanol |